Calculated reactions, lowest barriers found (electronic energies, gas phase; relative to separate molecules; from a machine-learned potential, ±0.7 kcal/mol)

reactant: C=C=C(N)ON.CCPN
product: C=CC(N)(NPCC)ON
barrier: 28.5 kcal/mol
reaction energy: -35.4 kcal/mol

reactant: C=C=C(N)ON.CCPN
product: C=C(C(N)ON)P(N)CC
barrier: 44.6 kcal/mol
reaction energy: -45.0 kcal/mol